Calculated relative energies of isomers, kJ/mol (gas phase, no zero-point energy; best shapes found; from a machine-learned potential)

isomer,energy
NCC(N)C(=O)O,0
N[C@H]1CNO[C@H]1O,214 ± 2
NC(C=O)CNO,244 ± 2

isomer,energy
O[C@H]1CC=C[C@H]1Cl,0
O[C@@H]1C=C[C@H](Cl)C1,1 ± 2
O=CCC/C=C/Cl,43 ± 2
C/C=C\C(Cl)C=O,47 ± 2
C=CCC(Cl)C=O,48 ± 2
O=CC/C=C\CCl,49 ± 2
O[C@H]1C[C@H]2[C@@H](Cl)[C@H]21,138 ± 2

isomer,energy
C/N=C(/C=C(\O)S)C(C)=O,0
CN/C(=C\C(=O)S)C1CO1,56 ± 3
C/N=C(/CC(O)=S)C1CO1,99 ± 3
C/N=C(/C=C(\O)S)C1CO1,104 ± 3
C=NC(/C=C(\O)S)=C/OC,120 ± 3
C/N=C(/C=C(\[OH2+])[S-])C1CO1,290 ± 3

isomer,energy
CC#CC1=CCC1,0
C=CC=C=C=CC,4 ± 1
CC=C=C1C=CC1,22 ± 1
C/C=C/C1=CC=C1,90 ± 1
C/C=C1/[C@@H]2C=C[C@H]12,93 ± 1
C/C=C\C1=CC=C1,99 ± 1
C1=CCC2CC=1C2,113 ± 1
CC=C=C1[C@@H]2C[C@H]12,126 ± 1

isomer,energy
C/C(COC(=O)Cl)=N\O,0
C/C(COC(=O)Cl)=[NH+]\[O-],42 ± 3
CC(COC(=O)Cl)N=O,74 ± 3

isomer,energy
Sc1ccsc1CCl,0
S=C1CCS/C1=C\Cl,55 ± 2
SC1=CCS/C1=C\Cl,60 ± 2
Cl[C@H]1SC2=CCS[C@@H]21,114 ± 2
[S-]C1=CC[S+]=C1CCl,149 ± 9
SC1=C2SC[C@H]1[C@H]2Cl,382 ± 2

isomer,energy
COC1=CCC(C)=C1,0
COC1=CC=C(C)C1,4 ± 1
C=C1C=C(OC)C1C,105 ± 1
C=C1C(C)=CC1OC,130 ± 1
COC1=C[C@]2(C)C[C@H]12,187 ± 1

isomer,energy
C=C1C(=S)C=[Si](C)N1C,0
C=C1C(S)=C[Si]2(C)CN12,49 ± 3
C=C1C(=S)C[Si]2(C)CN12,54 ± 3
CC1=NC[Si](C)=CC1=S,60 ± 3
C=[Si]1CN=C(C)C(=S)C1,109 ± 3
C=C1C(=S)C[Si](C)=[N+]1[CH2-],119 ± 3
C=C1NC[Si](=C)CC1=S,128 ± 3
CC1=C([S-])C[Si]2(C)C=[N+]12,181 ± 3

isomer,energy
CO[C@]1(CCl)OCC[C@H]1C,0
CCC(C)(OC)C(=O)CCl,26 ± 3
C=C(C)C(CCl)(OC)OC,103 ± 3
COC/C(C)=C(/CCl)OC,124 ± 3

isomer,energy
C/C=C/C(Br)=C(\C)N,0
CC1=C(Br)[C@@H](N)[C@@H]1C,55 ± 2
C[C@H]1C=C(Br)[C@]1(C)N,58 ± 2
C[C@H]1C[C@]2(Br)N[C@]12C,96 ± 2